Computed reactant, transition state and product (gas phase, no zero-point energy; ±2 kJ/mol)

F[C@]1(Cl)[C@@H]2C[C@@]21Br → FC1=C(Br)CC1Cl

10
reactant, positions in Å
F -0.94 1.57 -1.30
C -0.78 0.42 -0.61
Cl -2.19 -0.61 -0.89
C -0.09 0.52 0.68
C 0.47 -0.86 0.75
C 0.59 -0.10 -0.52
Br 2.08 0.34 -1.55
H 0.12 1.41 1.25
H 1.39 -0.96 1.31
H -0.20 -1.71 0.80

10
transition state, 164 kJ/mol above the reactant
F -0.74 1.90 -1.03
C -0.37 0.80 -0.46
Cl -2.41 -0.42 -0.51
C -0.25 0.42 0.86
C 0.52 -0.85 0.55
C 0.75 -0.01 -0.68
Br 2.10 0.03 -1.92
H -0.41 0.96 1.79
H 1.38 -1.08 1.17
H -0.14 -1.70 0.38

10
product, -87 kJ/mol relative to the reactant
F -0.57 2.04 -1.10
C -0.16 0.93 -0.54
Cl -2.33 -0.36 0.62
C -0.65 0.24 0.69
C 0.45 -0.83 0.39
C 0.81 0.05 -0.79
Br 2.16 -0.07 -2.05
H -0.54 0.77 1.63
H 1.21 -0.92 1.16
H 0.04 -1.80 0.13

Bond lengths, start to saddle to product (Å; atoms in order): C2-Cl3 1.76, 2.38, 2.77; C4-C6 1.51, 1.89, 2.09; Cl3-C4 2.86, 2.69, 1.78